Isomers, calculated energies in kcal/mol (gas phase, no zero-point energy; best shapes found; ±0.8 kcal/mol)

C=C1CNC[C@H](C)[C@]1(F)CN  0
C=C(C)[C@@](F)(CN)[C@@H](C)C=N  6
C[C@H]1CN2C[C@@]2(C)[C@@]1(F)CN  9
C=NCC(=C)C(F)(CC)CN  17
C=C[C@@](F)(CN)[C@@H](C)CN=C  19
C=CCNC/C(C)=C(\F)CN  24